Loss of ammonia, calculated (gas phase, electronic energies; products apart; closed-shell steps only; machine-learned potential, ±0.03 eV)

barrier, reaction energy in eV
C/N=C(\C(N)NC)N(C)C → C/N=C/C(=N\C)N(C)C.N: 2.63, +0.44
CC(C)OC(=N)/C=N/N → CC(C)OC(=N)C#N.N: 2.72, -0.50
CC(=N)[C@H](C)C[C@](C)(N)C=O → CC(=N)C(C)/C=C(\C)C=O.N: 2.97, +0.51
CC(N)CC/C=C\Cl → C=CCC/C=C\Cl.N: 3.14, +0.74
CONC(N)N(C)CN → CO/N=C\N(C)CN.N: 2.51, +0.14
C[C@H](N)[C@@]1(F)CCSC1 → C=CC1(F)CCSC1.N: 3.25, +0.78
CC#CC(N)CF → CC#C/C=C/F.N: 3.15, +0.56
NC(F)(CCl)CCF → FC/C=C(\F)CCl.N: 3.23, +1.16
NC(O)/C(=C\Cl)NO → N.O=C/C(=C\Cl)NO: 1.67, +0.43
C#CNC(=S)N(C)N → C#CNC(=S)N=C.N: 2.93, -0.06
N/N=C/CCC#CC#CF → N.N#CCCC#CC#CF: 2.62, -0.84
CN[C@](C)(Cl)[C@H](C)N → C=CC(C)(Cl)NC.N: 3.24, +0.89